Isomers, calculated energies in kcal/mol (gas phase, no zero-point energy; best shapes found)

isomer,energy
C=C=C(N)C(=S)NC,0.0
C=CC(=[NH2+])/C([S-])=N/C,2.3 ± 0.6
C=C=C(N)/C(S)=N/C,11.8 ± 0.6
C=NC1(S)C(C)=C1N,30.7 ± 0.6

---

isomer,energy
CCC(=S)/C=C(/C)F,0.0
C/C=C(\F)C(=S)CC,2.7 ± 0.6
C/C=C(F)/C(S)=C/C,4.3 ± 0.6
C=C/C(F)=C(\S)CC,6.3 ± 0.6
CCC(=S)C1(F)CC1,12.1 ± 0.6
C/C=C(\F)C1(S)CC1,14.8 ± 0.6

---

isomer,energy
CC[Si@@H]1CC[C@@](Cl)(CC)O1,0.0
CC[C@]1(Cl)CC[SiH2][C@H](C)O1,41.2 ± 0.7
C=C[SiH2]CCC(O)(Cl)CC,50.8 ± 0.7
CC/C(Cl)=C/C[SiH2]C(C)O,55.2 ± 0.7

---

isomer,energy
CC1(N=O)CC=CN1,0.0
C=C(CCC=N)N=O,12.4 ± 0.6
CC(C/C=C\[NH-])=[N+]=O,37.4 ± 2.1

---

isomer,energy
CCC(N)CB(C)C#N,0.0
CCC1CB(C)C(=N)N1,3.0 ± 0.6
CCC([NH3+])/C=[B-](\C)C#N,27.3 ± 0.6
C[CH-]C([NH3+])CB(C)C#N,72.0 ± 0.6

---

isomer,energy
CC(C)(OC=O)OCN,0.0
CC1(O)COCNCO1,6.8 ± 0.6
CC1(OCN)COCO1,11.9 ± 0.6
C=C(COCO)OCN,26.4 ± 0.6

---

isomer,energy
SC1=CNCC1,0.0
CCC(=S)C=N,3.6 ± 0.4
N=CC1(S)CC1,13.8 ± 0.4
CCC(S)=C=N,15.0 ± 0.4
SC1NC12CC2,40.7 ± 0.4

---

isomer,energy
C/C=N\C1CCOC1,0.0
C[C@H]1OC[C@@H]2CCN21,4.3 ± 0.6
C=CN1CCC1CO,13.3 ± 0.6
C=CCOC(C)N=C,14.8 ± 0.6
CC1OCC2[CH-]C[NH+]21,72.4 ± 0.6

---

isomer,energy
CC[Si@](C)(N)[C@@H](C)S,0.0
CC[Si](C)(N)CCS,1.2 ± 0.6
CC[Si@@](C)(S)[C@H](C)N,4.4 ± 0.6

---

isomer,energy
C=Cc1c[nH]c(F)n1,0.0
C=CC1=NC(F)=NC1,8.8 ± 0.6
C=C=C1CNC(F)=N1,31.6 ± 0.6